Calculated start, saddle point and product (gas phase, no zero-point energy; ±0.6 kcal/mol)

C=CC(/C=C(/C)N)CBr → CC(=N)[C@H]1[C@@H](C)[C@@H]1CBr

Start (Å)
C 0.998 1.623 1.898
C 0.288 0.516 1.682
C -0.779 0.399 0.629
C -0.459 -0.674 -0.377
C 0.477 -0.525 -1.326
C 0.750 -1.566 -2.362
N 1.220 0.650 -1.466
C -2.165 0.217 1.229
Br -2.330 -1.415 2.290
H 1.772 1.659 2.652
H 0.814 2.529 1.331
H 0.484 -0.377 2.264
H -0.828 1.362 0.104
H -1.005 -1.606 -0.328
H 0.097 -2.424 -2.228
H 0.588 -1.158 -3.361
H 1.786 -1.906 -2.309
H 1.411 1.131 -0.600
H 2.059 0.539 -2.011
H -2.916 0.130 0.452
H -2.415 1.023 1.911

Saddle point (Å), 42 kcal/mol above the start
C 1.439 1.074 1.007
C 0.308 0.283 1.270
C -0.985 0.558 0.596
C -0.587 -0.504 -0.378
C 0.383 -0.348 -1.352
C 0.975 -1.558 -2.014
N 1.043 0.814 -1.554
C -2.280 0.355 1.345
Br -2.396 -1.355 2.269
H 2.360 0.793 1.502
H 1.273 2.147 0.952
H 0.365 -0.625 1.853
H -1.004 1.562 0.166
H -0.965 -1.496 -0.173
H 0.432 -2.465 -1.757
H 0.977 -1.436 -3.096
H 2.013 -1.668 -1.698
H 0.431 1.597 -1.333
H 1.598 0.917 -0.327
H -3.129 0.376 0.668
H -2.403 1.105 2.121

Product (Å), 2 kcal/mol from the start
C 1.562 1.013 0.959
C 0.333 0.157 1.092
C -0.977 0.646 0.564
C -0.306 -0.499 -0.128
C 0.336 -0.376 -1.467
C 1.069 -1.604 -1.921
N 0.335 0.654 -2.220
C -2.287 0.498 1.288
Br -2.478 -1.188 2.245
H 2.468 0.410 1.022
H 1.599 1.757 1.754
H 0.277 -0.447 1.989
H -0.927 1.602 0.050
H -0.719 -1.479 0.077
H 0.363 -2.419 -2.084
H 1.600 -1.399 -2.845
H 1.769 -1.935 -1.154
H -0.220 1.400 -1.802
H 1.579 1.537 0.005
H -3.126 0.530 0.602
H -2.408 1.266 2.047

Changing bonds at start, saddle and product (Å; atoms numbered as listed): N7-H19 1.01, 1.35, 2.70; C1-H19 4.19, 1.35, 1.09; C2-C4 2.49, 2.03, 1.53


CC#CC1=COCC1C → CC#C[C@@]1(C=O)C[C@H]1C ([1,3] shift of a group)

Start (Å)
C -0.277 0.726 3.721
C -0.302 0.220 2.352
C -0.335 -0.213 1.223
C -0.313 -0.671 -0.116
C -1.058 -1.645 -0.655
O -0.799 -1.911 -1.962
C 0.081 -0.860 -2.419
C 0.654 -0.171 -1.172
C 0.712 1.343 -1.300
H -1.047 1.481 3.872
H -0.447 -0.080 4.433
H 0.689 1.176 3.944
H -1.814 -2.259 -0.195
H 0.831 -1.314 -3.059
H -0.520 -0.159 -3.002
H 1.655 -0.550 -0.945
H -0.283 1.744 -1.492
H 1.368 1.641 -2.119
H 1.088 1.789 -0.382

Saddle point (Å), 55 kcal/mol above the start
C -1.098 1.204 3.184
C -0.726 0.468 1.981
C -0.422 -0.154 0.983
C -0.078 -0.849 -0.189
C -0.627 -2.106 -0.520
O -0.698 -2.541 -1.682
C 0.131 -0.471 -2.409
C 0.932 -0.312 -1.203
C 1.317 1.130 -0.888
H -1.940 1.869 2.991
H -1.391 0.513 3.973
H -0.266 1.802 3.551
H -0.926 -2.752 0.315
H 0.390 -1.138 -3.214
H -0.769 0.120 -2.500
H 1.820 -0.945 -1.231
H 0.439 1.774 -0.903
H 2.036 1.496 -1.618
H 1.759 1.183 0.106

Product (Å), 6 kcal/mol from the start
C -1.726 1.209 2.701
C -1.139 0.503 1.565
C -0.656 -0.074 0.622
C -0.081 -0.800 -0.478
C -0.165 -2.284 -0.403
O 0.233 -3.018 -1.277
C -0.131 -0.215 -1.888
C 1.169 -0.254 -1.183
C 1.811 1.004 -0.675
H -2.581 1.805 2.387
H -2.065 0.501 3.454
H -0.997 1.871 3.163
H -0.616 -2.684 0.520
H -0.311 -0.938 -2.670
H -0.632 0.736 -1.973
H 1.835 -1.049 -1.493
H 1.058 1.732 -0.380
H 2.431 1.445 -1.455
H 2.442 0.802 0.191

Bond lengths, start to saddle to product (Å; atoms in order): O6-C7 1.45, 2.35, 2.89; C4-C7 2.34, 2.26, 1.53


BC1C=CC/C1=C\C → B[C@]12C=CC[C@H]1[C@@H]2C

Start (Å)
B 2.088 -0.240 -1.351
C 0.542 -0.365 -1.217
C -0.040 -1.751 -1.292
C -0.881 -2.002 -0.287
C -1.034 -0.822 0.632
C -0.135 0.228 0.008
C 0.024 1.468 0.472
C -0.681 1.991 1.691
H 2.692 -1.038 -1.999
H 2.663 0.689 -0.878
H 0.245 0.206 -2.122
H 0.229 -2.452 -2.069
H -1.399 -2.937 -0.136
H -2.072 -0.480 0.693
H -0.730 -1.058 1.657
H 0.688 2.143 -0.055
H -0.212 2.902 2.056
H -0.669 1.260 2.500
H -1.727 2.222 1.480

Saddle point (Å), 49 kcal/mol above the start
B -0.609 -2.362 -1.051
C -0.121 -0.947 -1.041
C 0.542 -0.213 -2.101
C 0.973 1.002 -1.706
C 0.652 1.247 -0.262
C -0.024 -0.054 0.175
C -0.762 -0.128 1.383
C -0.650 0.932 2.421
H -0.728 -2.943 -2.086
H -0.886 -2.910 -0.024
H 0.779 -0.870 0.350
H 0.686 -0.636 -3.084
H 1.530 1.699 -2.314
H -0.029 2.091 -0.126
H 1.545 1.475 0.328
H -1.338 -1.021 1.581
H 0.390 1.211 2.608
H -1.094 0.619 3.362
H -1.158 1.849 2.098

Product (Å), -2 kcal/mol from the start
B 0.416 -2.077 -0.062
C -0.023 -0.660 -0.377
C -0.106 -0.106 -1.759
C 0.415 1.119 -1.867
C 1.010 1.599 -0.568
C 0.622 0.530 0.435
C -0.799 0.214 0.637
C -1.268 -0.339 1.955
H 0.658 -2.842 -0.945
H 0.546 -2.440 1.065
H 1.304 0.284 1.237
H -0.556 -0.660 -2.571
H 0.426 1.713 -2.769
H 0.628 2.580 -0.274
H 2.097 1.689 -0.645
H -1.500 0.864 0.129
H -0.485 -0.912 2.445
H -2.133 -0.990 1.827
H -1.553 0.478 2.618

Bond lengths, start to saddle to product (Å; atoms in order): C2-H11 1.11, 1.66, 2.29; C2-C7 2.55, 2.64, 1.55; C6-H11 2.16, 1.16, 1.08